Isomers, calculated energies in kcal/mol (electronic energies, gas phase; best shapes found; from a machine-learned potential, ±0.5 kcal/mol)

isomer,energy
CC(=N)O,0
CNC=O,0
C/N=C/O,12
NCC=O,14
N=CCO,18
OC1CN1,34
[CH2-]/[NH+]=C\O,58
[CH2-]/[NH+]=C/O,62